Lowest calculated barriers found (electronic energies, gas phase; reactants and products apart; closed-shell steps only)

# CSC1OCCCS1
→ C1=[S+][CH-]CCO1.CS: ΔE 237 ± 2 kJ/mol   Ea = 256 ± 2 kJ/mol  (loss of methanethiol)
→ CSCCCOC=S: ΔE 17 ± 2 kJ/mol   Ea = 311 ± 2 kJ/mol
→ C=CCOC(S)SC: ΔE 87 ± 2 kJ/mol   Ea = 323 ± 9 kJ/mol
→ C=CCSC(O)SC: ΔE 51 ± 2 kJ/mol   Ea = 325 ± 2 kJ/mol
→ CC1OCCCSS1: ΔE -36 ± 2 kJ/mol   Ea = 331 ± 3 kJ/mol
→ COCCCSC=S: ΔE 63 ± 2 kJ/mol   Ea = 336 ± 2 kJ/mol
# CCC(=C=CCN)CO
→ CCC1(/C=C/CN)CO1: ΔE -7 ± 3 kJ/mol   Ea = 294 ± 3 kJ/mol
→ C=C(C#CCN)CC.O: ΔE 39 ± 3 kJ/mol   Ea = 312 ± 3 kJ/mol  (loss of water)
→ C=C=C(CC)CO.C=N: ΔE 96 ± 3 kJ/mol   Ea = 315 ± 3 kJ/mol
→ C=O.CCC=C=CCN: ΔE 86 ± 3 kJ/mol   Ea = 362 ± 3 kJ/mol  (loss of formaldehyde)
# C[C@H]1[C@@H]2C[C@]12O.O=C1CC(F)C1
→ C[C@@H](F)CC(=O)O[C@]12C[C@H]1[C@@H]2C: ΔE -163 ± 4 kJ/mol   Ea = 217 ± 4 kJ/mol
# FB(F)F.O=S(=O)(Cl)CC(F)F
→ FCC(F)F.O=S(Cl)OB(F)F: ΔE 71 ± 4 kJ/mol   Ea = 288 ± 4 kJ/mol
# F/C=C1/NCO1.F[Si]1=C[C]NC1
→ O=C1NC[Si@]2(F)C=C(NC2)[C@@H]1F: ΔE -462 ± 9 kJ/mol   Ea = 117 ± 9 kJ/mol
# CN(C)C(=O)CP(C)C
→ C=C(O)N(C)C.C=PC: ΔE 228 ± 3 kJ/mol   Ea = 225 ± 3 kJ/mol
→ CN(C)/C(O)=C/P(C)C: ΔE 97 ± 3 kJ/mol   Ea = 254 ± 3 kJ/mol  ([1,3] hydrogen shift)
→ C[NH+](C)/C([O-])=C\P(C)C: ΔE 119 ± 3 kJ/mol   Ea = 275 ± 3 kJ/mol  ([1,3] hydrogen shift)
→ C=C([O-])[N+](C)(C)P(C)C: ΔE 166 ± 3 kJ/mol   Ea = 280 ± 3 kJ/mol  ([1,3] shift of a group)
→ C[NH+](C)/C([O-])=C/P(C)C: ΔE 141 ± 3 kJ/mol   Ea = 284 ± 3 kJ/mol  ([1,3] hydrogen shift)
→ C/N=C(\CP(C)C)OC: ΔE 73 ± 3 kJ/mol   Ea = 301 ± 3 kJ/mol  ([1,3] shift of a group)
→ C=NC.CP(C)CC=O: ΔE 159 ± 3 kJ/mol   Ea = 383 ± 3 kJ/mol
→ C=PC.CC(=O)N(C)C: ΔE 128 ± 3 kJ/mol   Ea = 396 ± 3 kJ/mol
# C=P.O=S(=O)(Cl)Cc1ccc(F)cc1
→ CPC1C=C(F)C=C/C1=C/S(=O)(=O)Cl: ΔE 7 ± 4 kJ/mol   Ea = 113 ± 4 kJ/mol  (addition)
→ CPOS(=O)(Cl)=Cc1ccc(F)cc1: ΔE 31 ± 4 kJ/mol   Ea = 149 ± 4 kJ/mol  (addition)
→ O=S(=O)(CPCl)Cc1ccc(F)cc1: ΔE -172 ± 4 kJ/mol   Ea = 180 ± 9 kJ/mol
→ O=S(Cl)(=Cc1ccc(F)cc1)OCP: ΔE 122 ± 4 kJ/mol   Ea = 219 ± 4 kJ/mol  (addition)
# CC(C)(C)CS(=O)(=O)Cl.N
→ CC(C)(C)C=S(=O)(O)Cl.N: ΔE 183 ± 3 kJ/mol   Ea = 158 ± 3 kJ/mol  (hydrogen shift, carried by another molecule)
→ CC(C)(C)CS(N)(=O)(O)Cl: ΔE 173 ± 3 kJ/mol   Ea = 214 ± 3 kJ/mol  (addition)
# CSCC(=O)N(C)CS
→ C/N=C(/O)CSC.C=S: ΔE 155 ± 3 kJ/mol   Ea = 168 ± 3 kJ/mol
→ CSC/C(O)=[N+](/C)C[S-]: ΔE 167 ± 3 kJ/mol   Ea = 224 ± 3 kJ/mol  ([1,5] hydrogen shift)
→ CS/C=C(\O)N(C)CS: ΔE 72 ± 3 kJ/mol   Ea = 278 ± 3 kJ/mol  ([1,3] hydrogen shift)
→ C=NCS.CSCC=O: ΔE 170 ± 3 kJ/mol   Ea = 400 ± 3 kJ/mol
# F[C@]12C[C@H]1NC2(Cl)Cl
→ Cl.F[C@]12C[C@H]1N=C2Cl: ΔE 89 ± 2 kJ/mol   Ea = 186 ± 2 kJ/mol  (loss of hydrogen chloride)
→ N=CCC(F)=C(Cl)Cl: ΔE -84 ± 2 kJ/mol   Ea = 201 ± 9 kJ/mol
→ FC1=C(Cl)NC1CCl: ΔE -29 ± 2 kJ/mol   Ea = 297 ± 3 kJ/mol
→ NC(Cl)(Cl)C1(F)C=C1: ΔE 11 ± 2 kJ/mol   Ea = 303 ± 2 kJ/mol
→ CC1(F)C=NC1(Cl)Cl: ΔE -71 ± 2 kJ/mol   Ea = 305 ± 2 kJ/mol
→ FC1CC=NC1(Cl)Cl: ΔE -160 ± 2 kJ/mol   Ea = 386 ± 2 kJ/mol
# C1=NC[C@H]([C@@H]2CN2)S1
→ [CH2-]/[NH+]=C/C1CN=CS1: ΔE 84 ± 2 kJ/mol   Ea = 192 ± 2 kJ/mol  (ring opening)
→ S=C/N=C\CC1CN1: ΔE 72 ± 2 kJ/mol   Ea = 296 ± 2 kJ/mol
→ S/C=N\C=C/C1CN1: ΔE 80 ± 2 kJ/mol   Ea = 298 ± 9 kJ/mol
# NP(F)C=C=O.O=CC(O)CO
→ NP(F)/C=C(\O)OC(C=O)CO: ΔE -22 ± 4 kJ/mol   Ea = 166 ± 4 kJ/mol  (addition)
→ NP(F)[C@H](C=O)[C@](O)(C=O)CO: ΔE -70 ± 4 kJ/mol   Ea = 226 ± 9 kJ/mol  (addition)
→ NP(F)CC(=O)[C@H](O)[C@H](O)C=O: ΔE -102 ± 4 kJ/mol   Ea = 290 ± 4 kJ/mol  (addition)
→ NP(F)[C@H](C=O)OC[C@@H](O)C=O: ΔE -22 ± 4 kJ/mol   Ea = 348 ± 4 kJ/mol  (addition)